Isomers, calculated energies in kJ/mol (gas phase, no zero-point energy; best shapes found; from a machine-learned potential, ±3 kJ/mol)

C/C=N\C(=O)NN < NNC1=NCCO1 < N/N=C1/NCCO1 < NN=C=NCCO < [NH-]/[NH+]=C1\NCCO1 < [NH-]NC#[N+]CCO
0, 31, 45, 136, 180, 310

N=C=CC(O)O < NC(O)=C=CO < NC#CC(O)O
0, 33, 62

CC1(Cl)CC=C(N)N=C1NO < CC1CC(Cl)=C(NO)N=C1N < CC1=C(NO)N=C(N)C(Cl)C1 < NC1=N[C@H](NO)[C@@]2(Cl)C[C@@H]1C2 < C[C@]1(Cl)[C@@H]2CC(N)=N[C@@]21NO < CC1(Cl)CC=C([NH-])N/C1=[NH+]\O
0, 7, 9, 43, 63, 165

C[C@]1(N)NC[C@@](O)(P)[C@H]1N < CC(=N)[C@H](N)[C@](O)(P)CN < C=C(N)[C@H](N)[C@](O)(P)CN < C[C@@]1(N)N[C@@H]1[C@](O)(P)CN
0, 24, 27, 81

N/C=N/CCc1ccccc1 < N=CC(N)Cc1ccccc1 < N[C@H]1N[C@@H]1Cc1ccccc1 < N[C@@]12N[C@@H]1CC1=CCC=C[C@@H]12 < N[C@@H]1[C@H]2CC3=CC=CC[C@@H]3N12
0, 30, 83, 144, 175

CCC(=N)CC1CC1 < C/C=C/C(N)C1CC1 < CC[C@H]1N[C@H]1C1CC1 < CC[CH-]/[NH+]=C\C1CC1
0, 33, 72, 167

C[C@]12SCC[C@H]1NCS2 < C1C[C@H]2NCS[C@H]2CS1 < C1N[C@@H]2CCS[C@@H]2CS1 < CCSC1(C)C=NCS1 < CC(=S)C1CCSCN1 < CC1(SCN)C=CCS1 ≈ C=N[C@@H]1CCS[C@]1(C)S < C=C1SCNC1CCS < CC1SCC/C=N\CS1
0, 7, 17, 44, 58, 63, 63, 79, 93

C=CCC(=N)CCl < C/C=C\N/C=C/Cl < C=CC(N)/C=C\Cl < C=C[C@H]1N[C@H]1CCl < C=C[CH-]/[NH+]=C\CCl
0, 31, 39, 67, 117

C=C1O[C@@H](CCC)[C@@]1(N)N=O < C#C[C@](N)(N=O)[C@@H](O)CCC < C=C1N[C@@]1(N=O)[C@@H](O)CCC
0, 40, 74

CC(=O)[C@@H](N)[C@H](CS)PS < C[C@@](O)(C=S)[C@@H](N)CPS < C[C@H](O)[C@@H](N)[C@H](C=S)PS ≈ C[C@]1(O)[C@@H](N)[C@@H](PS)[C@@H]1S
0, 41, 47, 47